Lowest calculated barriers found (gas phase, electronic energies; reactants and products apart; closed-shell steps only; machine-learned potential)

reaction, barrier, reaction energy (kJ/mol)
CC1(C)OCC1C#N>>C=CC#N.CC(C)=O,237 ± 2,14 ± 2
CC1(C)OCC1C#N>>C=O.CC(C)=CC#N,242 ± 2,42 ± 2
CC1(C)OCC1C#N>>C=C(C)OCC=C=N,252 ± 2,113 ± 2
CC1(C)OCC1C#N>>CC1(C)[OH+]C[C-]1C#N,342 ± 2,300 ± 2
C=CC(N)CF.NNCC(O)F>>N[C@H](CF)CCN(N)C[C@@H](O)F,226 ± 4,-88 ± 4
C=CC(N)CF.NNCC(O)F>>C[C@H]([C@@H](N)CF)N(N)C[C@H](O)F,248 ± 4,-85 ± 4
CN1CCC2=NC1NN2>>C=C1N=CNN1.C=NC,67 ± 3,-77 ± 3
CN1CCC2=NC1NN2>>CN(/C=[NH+]\[NH-])CCC#N,72 ± 3,-87 ± 3
CN1CCC2=NC1NN2>>CN1CCC(=N)N2NC12,124 ± 9,-117 ± 3
C=C(C)C(=O)OC#N>>CC(=C=O)CN=C=O,115 ± 2,-27 ± 2
C=C(C)C(=O)OC#N>>CC1=CC(=N)OC1=O,345 ± 2,-122 ± 2
C=C(C)C(=O)OC#N>>C=C1CC1(O)OC#N,345 ± 9,192 ± 2
C=C(C)C(=O)OC#N>>C=C1CC(=N)OC1=O,347 ± 2,-82 ± 2
C#CCCC1=CCC1C>>C#CCC/C(C=C)=C/C,173 ± 2,-34 ± 2
C#CCCC1=CCC1C>>C.C#CCCC1=CC=C1,411 ± 9,237 ± 2
C=CN1N2CN12>>C=C[N-][N+]1=NC1,80 ± 9,-54 ± 2
C=CN1N2CN12>>C=C[N+]1=NC[N-]1,152 ± 9,-97 ± 2
C[SiH2]/C(C=N)=C(/C=O)CN>>C[SiH2]C1=CNC(=O)C1CN,84 ± 3,-143 ± 3
C[SiH2]/C(C=N)=C(/C=O)CN>>C[SiH2]/C(=C/N)C(=C=O)CN,140 ± 3,-15 ± 3
C[SiH2]/C(C=N)=C(/C=O)CN>>C[SiH2]C(=C=N)/C(=C\O)CN,165 ± 3,30 ± 3
C[SiH2]/C(C=N)=C(/C=O)CN>>C[SiH2][C@]12N[C@H]1OC=C2CN,187 ± 3,57 ± 3
C[SiH2]/C(C=N)=C(/C=O)CN>>C[SiH2]C1(/C(=C\O)CN)C=N1,282 ± 3,132 ± 3
CN(O)C(=O)OCOP>>C=O.CN(O)C(=O)OP,230 ± 3,65 ± 3
CN(O)C(=O)OCOP>>CN1OC1(O)OCOP,238 ± 3,108 ± 3
CN(O)C(=O)OCOP>>CN(OCOP)C(=O)O,256 ± 3,-14 ± 3
CN(O)C(=O)OCOP>>C=NC(=O)OCOP.O,293 ± 3,-68 ± 3
CC(=O)CSN.CC(C)P[SiH3]>>CC(=O)CS[SiH2]PC(C)C.N,234 ± 3,-149 ± 3
BC1=COC1>>BC(=C)C=O,103 ± 2,-70 ± 1
O=C(Cl)C(CO)OC[SiH3]>>Cl.O=C1OCC1OC[SiH3],148 ± 3,60 ± 3
O=C(Cl)C(CO)OC[SiH3]>>OC[C@H]1OC[SiH2]O[C@H]1Cl,192 ± 3,-127 ± 3
O=C(Cl)C(CO)OC[SiH3]>>C=O.O/C(Cl)=C\OC[SiH3],216 ± 3,169 ± 3
O=C(Cl)C(CO)OC[SiH3]>>C[SiH2]OC(CO)C(=O)Cl,259 ± 3,-196 ± 3
O=C(Cl)C(CO)OC[SiH3]>>OC/C(OC[SiH3])=C(\O)Cl,323 ± 3,88 ± 3
C[C@H]1S[C@@]1(C)[Si@@H](N)Br>>C/C=C(/C)S[SiH](N)Br,204 ± 9,-49 ± 2
C[C@H]1S[C@@]1(C)[Si@@H](N)Br>>C[C@H]1S[Si@@](N)(Br)[C@@H]1C,228 ± 2,-109 ± 2
C[C@H]1S[C@@]1(C)[Si@@H](N)Br>>C/C(S)=C(/C)[SiH](N)Br,244 ± 9,12 ± 2
C[C@H]1S[C@@]1(C)[Si@@H](N)Br>>C=C([C@@H](C)S)[Si@@H](N)Br,251 ± 2,24 ± 2
C[C@H]1S[C@@]1(C)[Si@@H](N)Br>>C=C[C@@](C)(S)[Si@@H](N)Br,262 ± 2,33 ± 2